Loss of ketene, calculated reaction energy and barrier (gas phase, electronic energies; products apart; closed-shell steps only; from a machine-learned potential)

reaction energy, barrier in kcal/mol
O[C]COC(F)(F)F | C=C=O.OC(F)(F)F | -40.3 ± 0.6 | 21.6 ± 0.6
CS(=O)(=O)C[C]O | C=C=O.C[SH](=O)=O | -21.0 ± 0.5 | 43.9 ± 0.5
CC(=O)CC(=O)C(C)O | C=C(O)C(C)O.C=C=O | 40.0 ± 0.4 | 58.2 ± 0.4
CC#CC(C)(CC=O)NOC | C=C=O.CC=C=C(C)NOC | 22.5 ± 0.8 | 67.5 ± 0.8
C/C(S)=C(\C)NCC=O | C=C=O.CC(=N)C(C)S | 11.7 ± 0.6 | 71.8 ± 0.6
CC(=O)OC[C]O | C=C=O.O[C]CO | 37.8 ± 0.3 | 73.5 ± 0.3